Calculated reactions, lowest barriers found (gas phase, electronic energies; products apart; closed-shell steps only; from a machine-learned potential, ±0.03 eV)

product, barrier, reaction energy (eV)

C=C=C=C(C)OC(CN)NO
C=C=CC(C)=O.NC/C=N\O	1.27	-0.51
C=CC#CC.NCC(=O)NO	1.90	-0.62
C=C=C=C(C)O.NC/C=N/O	1.94	0.32
C=C=C=C(C)O.NC/C=N\O	2.29	0.34

C=[N+](CC(=O)O)[B-](F)(F)F
C=[N+]1CC(=O)O[B-]1(F)F.F	2.48	0.83  (loss of hydrogen fluoride)
C=[N+](C)[B-](F)(F)F.O=C=O	2.58	-0.38  (loss of carbon dioxide)
C=[N+](C=C(O)O)[B-](F)(F)F	3.03	0.96  ([1,3] hydrogen shift)
C=[N+]1CC(O)(F)O[B-]1(F)F	3.36	0.73

C=C(C=S)OCC([SiH3])[SiH3]
[SiH3]C([SiH3])COC1=CSC1	1.52	0.17  (ring closure (ring of 4))
C=C(C=S)O[SiH3].C=C[SiH3]	1.64	-0.17
C=C1CS[SiH2]C([SiH3])CO1	1.72	-1.55
CC1=CS[SiH2]C([SiH3])CO1	2.08	-1.68
[SiH3][C@@H]1CO[C@]2(C[SiH2]1)CS2	2.31	-1.13
C=C=CS.O=CC([SiH3])[SiH3]	2.59	0.99
C=C1OCC([SiH3])([SiH3])C1S	2.91	-0.50

CC1(N)C=COCC1=N
C/C(N)=C\C=O.C=C=N	2.69	1.08  (retro-[4+2] cycloaddition)
C/C(N)=C/C=O.C=C=N	2.81	0.79  (retro-[4+2] cycloaddition)
CC1([NH3+])[C-]=COCC1=N	2.94	2.64  ([1,3] hydrogen shift)
C=COCC(=N)C(C)=N	3.32	0.72
C[C@@]12N[C@@H]1COCC2=N	3.82	0.62
CO/C=C\C(C)(N)C#N	4.40	0.35

C[C@@H]1CNO[C@@H](S)C1
CC(CC=S)CNO	1.80	0.60
CC(C)CNOC=S	3.47	0.37

CSCOS(C)(=O)=O
C=S(=O)(O)OCSC	3.04	2.12  ([1,3] hydrogen shift)
C=S.COS(C)(=O)=O	3.67	1.16
CSC=O.C[SH](=O)=O	3.79	0.77

C#C[C@@](C)(F)[C@](Cl)(C#N)CC
C/C=C(/Cl)C#N.C=C=C(C)F	2.62	0.94
C#CC(C)(F)/C(C#N)=C/C.Cl	2.71	0.47  (loss of hydrogen chloride)
C#CC(=C)C(Cl)(C#N)CC.F	2.81	0.45  (loss of hydrogen fluoride)
C#CC(=C)F.CCC(Cl)=C=N	3.01	2.18
C#CC(C)(F)C(Cl)=C=N.C=C	3.10	2.38  (loss of ethylene)

N#CCNCC(=O)O
C=NCC(=O)O.[C-]#[NH+]	2.56	1.75
C=C=N.N=CC(=O)O	2.80	1.68
C=NCC#N.O.[C-]#[O+]	3.05	1.46
C=C(O)O.N#CC=N	3.06	1.79
OC1(O)CNC=C=N1	3.24	2.53
N#CCNC=C(O)O	3.30	0.98  ([1,3] hydrogen shift)
N=C1CNC=C(O)O1	3.44	1.00
CNCC#N.O=C=O	3.45	-0.22  (loss of carbon dioxide)
N#CCNC=C=O.O	3.58	1.86  (loss of water)